Computed reactions, easiest found (gas phase, no zero-point energy; products apart; closed-shell steps only; machine-learned potential)

product, barrier, reaction energy (kJ/mol)

COC(O)(CCN)c1ccc(Cl)cc1
C=O.NCC[C@]1(O)[C@@H]2C=C(Cl)C=C[C@@H]21	379 ± 9	+239 ± 4  (loss of formaldehyde)
COC(O)CO
CO.O=CCO	197 ± 1	+67 ± 1  (loss of methanol)
CO.OC1CO1	269 ± 1	+144 ± 1  (loss of methanol)
CO/C=C\O.O	306 ± 1	+79 ± 1  (loss of water)
CO/C=C/O.O	313 ± 1	+95 ± 1  (loss of water)
CO.O/C=C/O	327 ± 1	+117 ± 1  (loss of methanol)
COC(=O)CO.[H][H]	347 ± 1	+42 ± 1  (loss of hydrogen)
C=C(O)OC.O	358 ± 1	+44 ± 1  (loss of water)
COCC(O)O	362 ± 1	+7 ± 1
CO[C@@](C)(O)[C@@H]1CO1
CC(=O)C1CO1.CO	187 ± 1	+45 ± 1  (loss of methanol)
COC(CO)C(C)=O	204 ± 2	-75 ± 1
C=CO.COC(C)=O	257 ± 9	-74 ± 1
COC(C)(O)C(C)=O	270 ± 9	-123 ± 1
C=C(O)C1CO1.CO	275 ± 1	+84 ± 1  (loss of methanol)
CO[C@]1(C)OC[C@H]1O	275 ± 1	-16 ± 1
COC(C)(O)CC=O	275 ± 8	-95 ± 1
CO/C(C)=C1/CO1.O	310 ± 1	+119 ± 1  (loss of water)
C=C(OC)C1CO1.O	317 ± 1	+80 ± 1  (loss of water)
C.COC(=O)C1CO1	332 ± 1	-11 ± 1  (loss of methane)
C/C(O)=C1/CO1.CO	335 ± 1	+141 ± 1  (loss of methanol)